Computed reactions, easiest found (electronic energies, gas phase; products apart; closed-shell steps only; machine-learned potential)

**CCC(N)([SiH3])OC**
→ C.C/C=C(\N)O[SiH3]: Ea = 2.39 ± 0.02 eV; reaction energy -1.05 ± 0.02 eV
→ CCC(N)=[SiH2].CO: Ea = 2.45 ± 0.02 eV; reaction energy 1.34 ± 0.02 eV
→ CCC([NH3+])([SiH2-])OC: Ea = 2.58 ± 0.02 eV; reaction energy 1.83 ± 0.02 eV
→ C/C=C(\[SiH3])OC.N: Ea = 3.30 ± 0.02 eV; reaction energy 0.52 ± 0.02 eV
→ CC.COC(=N)[SiH3]: Ea = 4.29 ± 0.02 eV; reaction energy 0.20 ± 0.02 eV

**CC(=N)OC#CCl**
→ CC#N.O=C=CCl: Ea = 0.84 ± 0.02 eV; reaction energy -1.09 ± 0.02 eV
→ C=C=N.O=C=CCl: Ea = 1.81 ± 0.02 eV; reaction energy 0.12 ± 0.02 eV

**CC[C@]1(C)[C@@H](F)[C@H]1S**
→ CC[C@H](C)[C@@H](F)C=S: Ea = 2.42 ± 0.02 eV; reaction energy -0.37 ± 0.02 eV

**C[C@]1(O)CN2CC[C@]1(N)O2**
→ C=C1CN2CCC1(N)O2.O: Ea = 3.36 ± 0.03 eV; reaction energy 0.75 ± 0.03 eV
→ CC1=CN2CCC1(N)O2.O: Ea = 3.57 ± 0.03 eV; reaction energy 0.92 ± 0.03 eV
→ CC(=O)C1(N)CCN(C)O1: Ea = 3.76 ± 0.03 eV; reaction energy 0.30 ± 0.03 eV
→ C.NC12CCN(CC1=O)O2: Ea = 3.95 ± 0.03 eV; reaction energy 0.57 ± 0.03 eV
→ CC(O)CN1CCC(=N)O1: Ea = 4.11 ± 0.03 eV; reaction energy 0.32 ± 0.03 eV

**COCSC(=C=O)CN(O)S**
→ COCSC(CN=S)C(=O)O: Ea = 1.31 ± 0.10 eV; reaction energy -1.85 ± 0.09 eV
→ COCSC(=C=O)CN=S.O: Ea = 1.74 ± 0.03 eV; reaction energy -0.45 ± 0.09 eV
→ COCSC1CN(S)OC1=O: Ea = 2.17 ± 0.03 eV; reaction energy -1.21 ± 0.03 eV
→ COCSC(=C=O)/C=N\S.O: Ea = 2.24 ± 0.03 eV; reaction energy -1.27 ± 0.03 eV
→ COCSC(=C=O)CN=O.S: Ea = 2.36 ± 0.09 eV; reaction energy 0.62 ± 0.03 eV
→ C=C(C=O)SCOC.O=NS: Ea = 2.44 ± 0.04 eV; reaction energy 0.49 ± 0.03 eV
→ COCSC1=C(O)SN(O)C1: Ea = 2.94 ± 0.03 eV; reaction energy -0.68 ± 0.03 eV

**C=C1C=C(O)C1Br**
→ C=C=C/C(O)=C/Br: Ea = 1.60 ± 0.02 eV; reaction energy 0.28 ± 0.02 eV
→ OC1=CC(CBr)=C1: Ea = 2.34 ± 0.09 eV; reaction energy 1.55 ± 0.02 eV
→ C=C1CC(=O)C1Br: Ea = 2.99 ± 0.02 eV; reaction energy -0.33 ± 0.02 eV
→ C=C(C=C=O)CBr: Ea = 3.29 ± 0.02 eV; reaction energy -0.58 ± 0.02 eV
→ CC1=CC(=O)C1Br: Ea = 3.41 ± 0.02 eV; reaction energy -0.64 ± 0.02 eV
→ CC1=CC(O)=C1Br: Ea = 3.50 ± 0.02 eV; reaction energy 1.49 ± 0.02 eV